[R]CC(=O)SC with chloride (loss of carbon monoxide): calculated barriers against R (gas phase, no zero-point energy; relative to the pair in contact; products in contact; closed-shell steps only; lowest routes found; machine-learned potential)

R = methoxycarbonyl: COC(=O)CC(=O)SC.[Cl-] → COC(=O)CCl.C[S-].[C-]#[O+]

| R | barrier (kcal/mol) | reaction energy (kcal/mol) |
|---|---|---|
| H | 58.0 ± 0.4 | 40.6 ± 0.5 |
| methoxycarbonyl | 55.4 ± 0.7 | 42.2 ± 0.7 |
| difluoromethyl | 64.6 ± 0.6 | 42.2 ± 0.6 |
| 4-pyridyl | 60.0 ± 0.9 | 41.2 ± 0.8 |
| mercapto | 58.6 ± 0.5 | 41.3 ± 0.5 |